Computed reactions and their energies (gas phase, electronic energies; closed-shell steps only; ±1.1 kcal/mol)

Cc1ccc(CC(C#N)OC(F)(F)F)cc1

| product | reaction energy (kcal/mol) |
|---|---|
| C=C1C=CC(C)=CC1N=C=COC(F)(F)F | +63.4 |